Calculated reaction path (electronic energies, gas phase; ±6 kJ/mol)

OC=C=NN=C=NC1=NC1 → N#CC(O)N=C=NC1=NC1 ([1,3] shift of a group)

14
reactant, positions in Å
O 0.99 -1.91 -4.25
C 0.49 -0.69 -3.91
C 0.38 -0.21 -2.69
N 0.49 0.33 -1.57
N -0.64 0.15 -0.73
C -0.66 0.65 0.39
N -0.88 1.20 1.46
C -0.56 0.63 2.68
N -0.14 -0.44 3.18
C -0.51 0.79 4.10
H 1.29 -2.36 -3.46
H 0.14 -0.11 -4.75
H 0.33 1.29 4.56
H -1.40 0.68 4.70

14
transition state, 42 kJ/mol above the reactant
O 1.11 -1.84 -4.08
C 0.73 -0.59 -3.82
C 0.71 -0.05 -2.58
N 0.71 0.40 -1.47
N -1.12 -0.04 -0.74
C -1.07 0.51 0.33
N -1.12 1.18 1.40
C -0.69 0.60 2.57
N -0.20 -0.46 3.03
C -0.51 0.75 3.98
H 1.30 -2.32 -3.26
H 0.46 -0.01 -4.68
H 0.35 1.27 4.38
H -1.34 0.60 4.66

14
product, -226 kJ/mol relative to the reactant
O 1.03 -1.16 -2.94
C 0.43 -0.01 -2.44
C 1.40 0.82 -1.69
N 2.14 1.46 -1.06
N -0.71 -0.34 -1.60
C -0.95 0.07 -0.48
N -1.32 0.53 0.59
C -1.00 -0.03 1.81
N -0.72 -1.13 2.33
C -0.83 0.17 3.22
H 1.36 -1.69 -2.21
H 0.07 0.55 -3.30
H 0.11 0.55 3.60
H -1.68 0.21 3.88

Bond lengths, start to saddle to product (Å; atoms in order): N4–N5 1.43, 2.02, 3.41; C2–N5 3.48, 3.63, 1.45